Computed reactions, easiest found (gas phase, no zero-point energy; products apart; closed-shell steps only)

# CC#CSC/C=C/C(C)CC

| product | reaction energy (kcal/mol) | barrier (kcal/mol) |
|---|---|---|
| C=C[C@H](C(C)=C=S)[C@H](C)CC | -10 ± 1 | 23 ± 1 |
| C=C[C@H](C(C)=C=S)[C@@H](C)CC | -10 ± 1 | 29 ± 1 |
| C=C=CC(C)CC.CC=C=S | 24 ± 1 | 57 ± 1 |
| C=C.CC#CSCC/C=C/C | 27 ± 1 | 61 ± 1 |

* * *

# S=C=C1COOO1

| product | reaction energy (kcal/mol) | barrier (kcal/mol) |
|---|---|---|
| O=C(C#[S+])CO[O-] | -17 ± 2 | 3 ± 1 |

* * *

# NC(=O)C1CCC(=O)N1

| product | reaction energy (kcal/mol) | barrier (kcal/mol) |
|---|---|---|
| N=C(O)C1CCC(=O)N1 | 11 ± 1 | 49 ± 1 |
| NC(=O)C1CCC(O)=N1 | 9 ± 1 | 53 ± 1 |
| N/C(O)=C1/CCC(=O)N1 | 24 ± 1 | 69 ± 1 |
| NC(=O)C1CC=C(O)N1 | 25 ± 1 | 77 ± 1 |
| N.O=C=C1CCC(=O)N1 | 49 ± 1 | 79 ± 1 |
| NC(=O)C(N)CC=C=O | 35 ± 1 | 85 ± 1 |
| N=C=O.O=C1CCCN1 | 18 ± 1 | 89 ± 1 |
| CCC1NC(=O)NC1=O | -5 ± 1 | 96 ± 1 |
| CCC(N=C=O)C(N)=O | 11 ± 1 | 99 ± 1 |

* * *

# CSC(C)C(N)N

| product | reaction energy (kcal/mol) | barrier (kcal/mol) |
|---|---|---|
| CSC(C)C=N.N | 14 ± 1 | 62 ± 1 |
| CS[C-](C)C(N)[NH3+] | 56 ± 1 | 65 ± 1 |
| C=CC(N)N.CS | 26 ± 1 | 72 ± 1 |
| CN[C@H](N)[C@@H](C)S | 6 ± 1 | 76 ± 1 |
| CSCCC(N)N | 2 ± 1 | 97 ± 1 |

* * *

# CC(Cl)/C=C(/F)C1CCC1

| product | reaction energy (kcal/mol) | barrier (kcal/mol) |
|---|---|---|
| C/C=C/C(F)=C1CCC1.Cl | 16 ± 1 | 37 ± 1 |
| CCC/C=C(F)/C=C(/C)Cl | -6 ± 1 | 67 ± 1 |
| CC(Cl)C=C=C1CCC1.F | 26 ± 1 | 103 ± 1 |

* * *

# ClC12C=C(CCN1)OC2

| product | reaction energy (kcal/mol) | barrier (kcal/mol) |
|---|---|---|
| C=C1C=C(Cl)CO1.C=N | -10 ± 1 | 30 ± 1 |
| ClC12[C-]=C(CC[NH2+]1)OC2 | 61 ± 1 | 66 ± 1 |